Isomers by computed energy, kcal/mol (gas phase, no zero-point energy; best shapes found; machine-learned potential)

C=C[C@]12C[C@H](C)C(=O)[C@@]1(O)C2  0.0
C=C[C@@]1(C(=C)O)C[C@H](C)C1=O  11.7 ± 0.4
C=C[C@@]12C[C@H](C)[C@]1(O)CC2=O  17.9 ± 0.5
C=C[C@@]1(C(=C)O)C[C@@]1(C)C=O  19.1 ± 0.4

---

CC/N=N/C#CC(C)=S  0.0
C=C(S)C#C/N=N/CC  4.5 ± 0.6
C=C1SC1=C=NNCC  11.6 ± 0.7
CCN1CC(S)=C=C=N1  35.3 ± 0.6

---

C#C[C@@H]1OC(=O)[C@@H]1C  0.0
C#C/C=C\C(=O)OC  1.4 ± 0.3
COC=C=CC=C=O  22.4 ± 0.3
COC1=CC=C=CO1  36.8 ± 0.4
CO[C@@]12C=C=C[C@@H]1O2  79.5 ± 2.0

---

CC(Cl)CCNC=O  0.0
C[C@@]1(Cl)CCN[C@H]1O  6.1 ± 0.6
C[C@@]1(Cl)CCN[C@@H]1O  8.0 ± 0.6
CC(Cl)(C=O)CCN  15.9 ± 0.6